Calculated reactions, lowest barriers found (electronic energies, gas phase; reactants and products apart; closed-shell steps only)

**C=C(O)PCO.[C-]#[N+]NC=O**
1. C=C(O)P(C#N)CO.N=CO; ΔE -2.38 ± 0.03 eV; barrier 2.01 ± 0.03 eV

**C/N=C(N)\C(C)=C(\C)Br**
1. CNC(=N)/C(C)=C(/C)Br; ΔE -0.05 ± 0.03 eV; barrier 1.99 ± 0.03 eV

**CC1SCNC=C1S**
1. C/C=C(S)/C=[NH+]\C[S-]; ΔE 1.66 ± 0.02 eV; barrier 1.85 ± 0.02 eV
2. C/C=C(\S)C=N.C=S; ΔE 1.59 ± 0.03 eV; barrier 1.86 ± 0.03 eV
3. C[C@H]1SCN[C@H]2S[C@@H]12; ΔE 0.12 ± 0.02 eV; barrier 1.97 ± 0.02 eV
4. C/C=C(/S)C=N.C=S; ΔE 1.60 ± 0.02 eV; barrier 2.02 ± 0.02 eV
5. C=N/C=C(/S)C(C)S; ΔE 0.64 ± 0.02 eV; barrier 2.55 ± 0.03 eV
6. CC1SCNCC1=S; ΔE 0.16 ± 0.02 eV; barrier 2.66 ± 0.03 eV
7. CC1SCN=CC1=S.[H][H]; ΔE 1.31 ± 0.02 eV; barrier 3.61 ± 0.02 eV
8. C.SC1=CSCN=C1; ΔE 0.66 ± 0.02 eV; barrier 3.64 ± 0.02 eV

**CCO[C@H](C)[C@@H](C)O**
1. C/C=C(\C)OCC.O; ΔE 0.50 ± 0.01 eV; barrier 3.35 ± 0.01 eV
2. CC=O.CCC(C)O; ΔE 0.34 ± 0.01 eV; barrier 3.88 ± 0.09 eV
3. C.CCOC(C)C=O; ΔE 0.67 ± 0.01 eV; barrier 4.19 ± 0.01 eV
4. CC=O.CCOCC; ΔE 0.76 ± 0.01 eV; barrier 4.33 ± 0.01 eV
5. CCOC(O)C(C)C; ΔE -0.18 ± 0.01 eV; barrier 4.40 ± 0.01 eV

**C=C(CN)NCCC**
1. C=C=NCCC.[CH2-][NH3+]; ΔE 4.16 ± 0.02 eV; barrier 3.88 ± 0.02 eV

**[BH3-]OC(=[OH+])C/C=C/CCl**
1. BOC(O)C/C=C/CCl; ΔE -0.79 ± 0.03 eV; barrier 0.85 ± 0.03 eV